Isomers, calculated energies in kJ/mol (gas phase, no zero-point energy; best shapes found; ±3 kJ/mol)

isomer,energy
C/N=C(/C)C1CCCC1(C)C,0
C=C(/C(C)=N\C)C(C)(C)CC,64
C=N/C(C)=C(\C)C(C)(C)CC,86